Calculated reactions (electronic energies, gas phase; reactants and products apart; closed-shell steps only)

CC1(C)[C@H]2C[CH2:3][C@H:2]([CH3:1])[C@]21C>>CC1(C)[C@@H](C[CH3:3])[C@@]1(C)[CH:2]=[CH2:1]
broken C1–H4, C2–C3; formed C3–H4
barrier 110.8 ± 0.5 kcal/mol   energy change 15.7 ± 0.4 kcal/mol

CP(C)CO[NH2:1].C[C:2](NC=S)=[O:3]>>CP(C)CO[NH:1][C:2](C)(NC=S)[OH:3]
broken N1–H4; formed N1–C2, H4–O3
barrier 33.8 ± 0.8 kcal/mol   energy change -4.6 ± 0.8 kcal/mol

C1=C[N:4]=C([CH2:3][CH2:2][OH:1])CC1>>C1=C[NH:4]C(=[CH2:3])CC1.[O:1]=[CH2:2]
broken O1–H5, C2–C3; formed N4–H5
barrier 35.6 ± 0.6 kcal/mol   energy change 24.6 ± 0.6 kcal/mol

OCC[C:1]1=NC=C[CH2:2]C1>>OCC[CH:1]1C[CH:2]=CC=N1
broken C2–H3; formed C1–H3
barrier 47.1 ± 0.6 kcal/mol   energy change 5.8 ± 0.6 kcal/mol

OCCC1=NC=C[CH2:1][CH2:2]1>>OCCC(/N=C\C=[CH2:1])=[CH2:2]
broken C1–C2
barrier 52.3 ± 0.6 kcal/mol   energy change 23.1 ± 0.6 kcal/mol

C1=C[N:3]=C([CH2:2]C[OH:1])CC1>>C1=C[NH:3]/C(=[CH:2]\C[OH:1])CC1
broken O1–H4, C2–H5; formed O1–H5, N3–H4
barrier 58.9 ± 0.6 kcal/mol   energy change 3.1 ± 0.6 kcal/mol

OCC[C:1]1=NC=[CH:2]C[CH2:3]1>>OCC[C@H:1]1N=C[C@H:2]2C[C@@H:3]12
broken C3–H4; formed C1–H4, C2–C3
barrier 66.0 ± 0.6 kcal/mol   energy change 12.2 ± 0.6 kcal/mol

O[CH2:1]C[C:2]1=NC=[CH:3]CC1>>O[C@H:1]1C[C@:2]12CC[CH2:3]C=N2
broken C1–H4; formed C1–C2, C3–H4
barrier 68.5 ± 0.6 kcal/mol   energy change 11.5 ± 0.6 kcal/mol